Computed reactions, easiest found (gas phase, electronic energies; products apart)

{"reactant": "C=CN1C[C@@H](N=O)C[C@H]1N", "reactions_ev": [{"product": "C/C=N\\CC(CC=N)N=O", "reaction_energy": 0.6, "barrier": 2.07, "error": 0.03}, {"product": "C=CNCC(CC=N)N=O", "reaction_energy": 0.59, "barrier": 2.73, "error": 0.03}]}

---

{"reactant": "FCC1(Br)PC=C1F", "reactions_ev": [{"product": "FC/C(Br)=C(/F)C=P", "reaction_energy": 0.21, "barrier": 1.12, "error": 0.02, "type": "ring opening"}, {"product": "FCC1=C(F)C(Br)P1", "reaction_energy": -0.03, "barrier": 2.15, "error": 0.09, "type": "[1,3] shift of a group"}, {"product": "FCC1(PBr)C=C1F", "reaction_energy": 1.07, "barrier": 2.31, "error": 0.03}, {"product": "Br.F/C=C1\\PC=C1F", "reaction_energy": 0.8, "barrier": 2.5, "error": 0.09, "type": "loss of hydrogen bromide"}, {"product": "FC[C@@]1(Br)P=C[C@@H]1F", "reaction_energy": 0.0, "barrier": 3.88, "error": 0.09, "type": "[1,3] hydrogen shift"}, {"product": "FC[C@@]1(Br)P=C[C@H]1F", "reaction_energy": -0.05, "barrier": 3.92, "error": 0.09, "type": "[1,3] hydrogen shift"}]}